Calculated reactions, lowest barriers found (electronic energies, gas phase; products apart; closed-shell steps only)

# CCC(=C(C)C)C1CC1(C)C
* C.C=C=C(CC)C1CC1(C)C, barrier 106.8 ± 2.0 kcal/mol   reaction energy +30.9 ± 0.4 kcal/mol